Easiest reactions found, calculated (gas phase, electronic energies; relative to separate molecules; products apart, ions in contact; closed-shell steps only)

Reactions of C/N=C(/NCBr)ON(C)C

| product | barrier (kcal/mol) | reaction energy (kcal/mol) | kind |
|---|---|---|---|
| C=NC.CNC(=O)NCBr | 33 ± 1 | -34 ± 1 |  |
| C/N=C(\O)NCBr.C=NC | 54 ± 1 | -17 ± 1 |  |
| CN(C)O.CN=C=NCBr | 60 ± 1 | 31 ± 1 |  |
| CN(C)OC(=N)N(C)CBr | 84 ± 1 | -3 ± 1 | [1,3] shift of a group |

* * *

Reactions of CC[C@]1(O)CCC[C@@H](N)C1=O

| product | barrier (kcal/mol) | reaction energy (kcal/mol) | kind |
|---|---|---|---|
| C/C=C(\O)CCCC(N)C=O | 76 ± 1 | 26 ± 1 |  |
| C/C=C1\CCCC(N)C1=O.O | 76 ± 1 | 16 ± 1 | loss of water |
| CCC(=O)CCCC(N)C=O | 103 ± 1 | 16 ± 1 |  |
| CCCC(O)(CC)C(=O)C=N | 110 ± 1 | 22 ± 1 |  |

* * *

Reactions of CC(C)[C@H](C)[C@H](O)[C@@H](C)N

| product | barrier (kcal/mol) | reaction energy (kcal/mol) | kind |
|---|---|---|---|
| CC(C)C(C)C=O.CCN | 98 ± 1 | 16 ± 1 |  |
| CC(C)C(C)CO.CC=N | 107 ± 1 | 22 ± 1 |  |

* * *

Reactions of CN1CCCC/C1=C\CO

| product | barrier (kcal/mol) | reaction energy (kcal/mol) | kind |
|---|---|---|---|
| CCCCN(C)C#CCO | 115 ± 2 | 38 ± 1 |  |

* * *

Reactions of NNC1(O)CO1

| product | barrier (kcal/mol) | reaction energy (kcal/mol) | kind |
|---|---|---|---|
| NNC(=O)CO | 16 ± 1 | -33 ± 1 |  |
| N/N=C(\O)CO | 24 ± 1 | -25 ± 1 |  |
| NN.O=C1CO1 | 40 ± 1 | 16 ± 1 |  |
| OCC1(O)NN1 | 45 ± 1 | -7 ± 1 |  |
| CO/C(O)=N/N | 50 ± 1 | -23 ± 1 |  |
| N/N=C(/O)CO | 54 ± 1 | -20 ± 1 |  |
| N/N=C1/CO1.O | 67 ± 1 | 20 ± 1 | loss of water |

* * *

Reactions of C#CC(=O)OC.CSN(O)CN

| product | barrier (kcal/mol) | reaction energy (kcal/mol) | kind |
|---|---|---|---|
| COC(=O)/C=C/ON(CN)SC | 46 ± 1 | -41 ± 1 | addition |

* * *

Reactions of O=C=CBr.[CH2-][S+](C)C

| product | barrier (kcal/mol) | reaction energy (kcal/mol) | kind |
|---|---|---|---|
| C[S+](C)C.[O-]C#CBr | 8 ± 1 | -6 ± 1 | hydrogen transfer between molecules |

* * *

Reactions of C1=CCN=CC1.N#CC(Cl)=C=O

| product | barrier (kcal/mol) | reaction energy (kcal/mol) | kind |
|---|---|---|---|
| N#C/C(Cl)=C\OC1CC=CC=N1 | 25 ± 1 | -22 ± 1 | addition |
| N=C(C(Cl)=C=O)C1C=CC=NC1 | 32 ± 1 | -18 ± 1 | addition |